Computed reactant, transition state and product (gas phase, electronic energies; from a machine-learned potential, ±0.6 kcal/mol)

C=C1CCC(F)(F)C(=C)O1 → C=C1CC=C(F)C(=C)O1.F (loss of hydrogen fluoride)

Reactant (Å):
C 2.39 1.06 -0.14
C 1.27 0.36 -0.29
C 1.09 -1.08 0.06
C -0.22 -1.29 0.82
C -1.33 -0.70 0.00
F -2.51 -0.78 0.67
F -1.49 -1.44 -1.14
C -1.06 0.73 -0.39
C -1.97 1.70 -0.34
O 0.19 0.98 -0.89
H 2.44 2.09 -0.44
H 3.27 0.58 0.26
H 1.05 -1.67 -0.86
H 1.94 -1.42 0.64
H -0.43 -2.34 0.98
H -0.19 -0.78 1.78
H -1.71 2.70 -0.65
H -2.97 1.48 -0.00

Transition state (Å), 67.6 kcal/mol above it:
C 2.34 1.22 0.01
C 1.32 0.41 -0.20
C 1.21 -1.02 0.21
C -0.17 -1.33 0.80
C -1.19 -0.42 0.47
F -2.28 -0.40 1.18
F -1.82 -1.77 -0.89
C -1.00 0.72 -0.43
C -1.98 1.59 -0.70
O 0.25 0.88 -0.96
H 2.33 2.24 -0.35
H 3.21 0.87 0.54
H 1.38 -1.65 -0.66
H 1.98 -1.24 0.94
H -0.83 -2.02 -0.02
H -0.24 -1.75 1.79
H -1.78 2.45 -1.32
H -2.97 1.41 -0.33

Product (Å), at 13.9 kcal/mol:
C 2.44 1.20 -0.09
C 1.31 0.49 -0.15
C 1.14 -0.91 0.33
C -0.19 -1.08 1.00
C -1.16 -0.21 0.72
F -2.37 -0.31 1.30
F -1.18 -2.81 -1.37
C -1.02 0.89 -0.22
C -2.02 1.70 -0.57
O 0.22 1.06 -0.78
H 2.48 2.20 -0.48
H 3.33 0.76 0.33
H 1.23 -1.61 -0.51
H 1.95 -1.15 1.02
H -1.19 -2.16 -0.72
H -0.36 -1.89 1.70
H -1.85 2.49 -1.28
H -3.00 1.54 -0.16

Changing bonds at start, saddle and product (Å; atoms numbered as listed): C4–H15 1.09, 1.26, 2.26; C5–F7 1.37, 2.02, 3.33; F7–H15 2.53, 1.35, 0.92


CNO[C@H](C)[C@H](C)S → C=N.C[C@@H](O)[C@H](C)S

Reactant (Å):
C -2.70 0.47 1.16
N -1.61 1.24 0.59
O -0.44 0.41 0.67
C 0.27 0.49 -0.56
C -0.47 -0.24 -1.67
C 1.66 -0.07 -0.28
C 1.66 -1.54 0.14
S 2.41 0.99 1.01
H -2.96 -0.34 0.48
H -3.56 1.13 1.25
H -2.46 0.05 2.14
H -1.39 2.00 1.23
H 0.38 1.54 -0.83
H -1.44 0.24 -1.82
H -0.63 -1.28 -1.42
H 0.09 -0.18 -2.60
H 2.25 0.06 -1.18
H 1.28 -2.17 -0.66
H 2.67 -1.86 0.38
H 1.03 -1.68 1.02
H 3.68 0.77 0.64

Transition state (Å), 58.9 kcal/mol above it:
C -2.63 0.39 1.33
N -2.12 1.58 0.90
O -0.36 0.64 0.67
C 0.35 0.62 -0.55
C -0.52 0.10 -1.68
C 1.65 -0.16 -0.37
C 1.44 -1.64 -0.07
S 2.59 0.66 0.97
H -1.50 -0.11 1.01
H -3.39 -0.03 0.69
H -2.75 0.21 2.40
H -1.66 2.07 1.67
H 0.63 1.66 -0.75
H -1.39 0.75 -1.79
H -0.87 -0.91 -1.47
H 0.03 0.08 -2.62
H 2.23 -0.04 -1.29
H 0.94 -2.14 -0.90
H 2.40 -2.13 0.09
H 0.84 -1.76 0.83
H 3.79 0.19 0.60

Product (Å), at -24.0 kcal/mol:
C -3.29 1.41 1.60
N -2.11 1.87 1.51
O -0.15 -0.12 0.85
C 0.40 0.21 -0.41
C -0.54 -0.22 -1.53
C 1.77 -0.44 -0.51
C 1.72 -1.96 -0.45
S 2.78 0.24 0.85
H -0.76 0.59 1.11
H -3.46 0.36 1.37
H -4.15 2.01 1.91
H -2.07 2.85 1.76
H 0.55 1.29 -0.47
H -1.47 0.35 -1.47
H -0.78 -1.27 -1.44
H -0.10 -0.04 -2.51
H 2.23 -0.11 -1.44
H 1.20 -2.37 -1.31
H 2.73 -2.37 -0.44
H 1.22 -2.28 0.46
H 3.96 0.06 0.25

Bond lengths, start to saddle to product (Å; atoms in order): C1–H9 1.09, 1.28, 2.71; N2–O3 1.44, 2.01, 2.87; O3–H9 2.63, 1.41, 0.97